Isomers, calculated energies in kJ/mol (electronic energies, gas phase; best shapes found; machine-learned potential, ±1.8 kJ/mol)

| isomer | energy |
|---|---|
| NCC1(N)CS1 | 0 |
| NC1(N)CSC1 | 1 |
| NC1(CS)CN1 | 58 |